[1,4] hydrogen shift, calculated reaction energy (electronic energies, gas phase; closed-shell steps only)

reaction energy in kcal/mol
C=C(SN)P(C)C=O → C/C([S+]=N)=P(/C)=C\[O-]: 14 ± 1
O=C1CCNN1C#CCl → O=C1CCN=[N+]1/[C-]=C/Cl: 12 ± 1
C#CN([SiH3])CCl → C=[C-][N+](=[SiH2])CCl: 30 ± 2
[O-]CCCC(F)Cl → OCC[CH-]C(F)Cl: 11 ± 1
C=C(NC)C(C)N=S → C=C([N-]C)C(C)[NH+]=S: 16 ± 2
[O-]CCCC(Cl)C1CCC1 → OCC[CH-]C(Cl)C1CCC1: 24 ± 1